Loss of hydrogen fluoride: 6 computed examples (gas phase, no zero-point energy; products apart; closed-shell steps only; machine-learned potential, ±0.6 kcal/mol)

(barrier, reaction energy; kcal/mol)
- CCC(F)=C=C1CC1 → CC=C=C=C1CC1.F: 68.2, 17.8
- C/N=C(\C)C(C)(F)NC → C/N=C(C)/C(C)=N/C.F: 35.2, 10.0
- C[C@H](CN)[C@@](C)(F)CO → C/C(=C/O)C(C)CN.F: 59.8, 16.7
- CC1=N[C@H](O)[C@@](C)(F)O1 → Cc1nc(O)c(C)o1.F: 59.8, 7.7
- CC/N=N/CC(=O)CC(O)F → CC/N=N/CC(=O)CC=O.F: 46.1, 11.5
- C=C[C@](C)(F)[C@@H](N)C=O → C=CC(=C)C(N)C=O.F: 59.4, 15.4